Calculated reaction path (gas phase, no zero-point energy; ±0.6 kcal/mol)

OCC(Cl)C(F)F → Cl.O/C=C/C(F)F (loss of hydrogen chloride)

Start (Å)
O 1.518 0.875 1.438
C 1.057 0.058 0.388
C -0.418 0.283 0.111
Cl -1.389 -0.246 1.514
C -0.912 -0.457 -1.115
F -0.563 -1.763 -1.060
F -0.305 0.077 -2.207
H 1.070 0.601 2.243
H 1.621 0.341 -0.499
H 1.231 -1.000 0.588
H -0.620 1.343 -0.022
H -1.989 -0.394 -1.249

Saddle point (Å), 66.7 kcal/mol above the start
O 1.741 0.780 1.344
C 1.096 0.039 0.385
C -0.158 0.411 -0.096
Cl -1.454 -0.784 1.715
C -0.787 -0.290 -1.272
F -0.082 -1.388 -1.604
F -0.698 0.589 -2.303
H 1.121 0.976 2.055
H 1.745 -0.577 -0.220
H 0.293 -0.739 0.932
H -0.692 1.264 0.294
H -1.824 -0.561 -1.102

Product (Å), 12.2 kcal/mol from the start
O 1.783 0.673 1.347
C 1.173 0.125 0.277
C -0.016 0.482 -0.216
Cl -1.564 -1.412 2.408
C -0.603 -0.173 -1.416
F 0.213 -1.150 -1.887
F -0.754 0.741 -2.417
H 1.250 1.394 1.695
H 1.758 -0.673 -0.155
H -0.765 -0.962 1.512
H -0.593 1.288 0.219
H -1.583 -0.615 -1.240

Bond lengths, start to saddle to product (Å; atoms in order): C2-H10 1.09, 1.24, 2.54; C3-Cl4 1.79, 2.53, 3.59; Cl4-H10 2.88, 1.92, 1.28


CC1(Br)CCCC2=CCCN21 → Br.CC1=CCCC2=CCCN12 (loss of hydrogen bromide)

Start (Å)
C -0.678 1.627 1.750
C -0.033 0.423 1.106
Br -0.909 -1.208 2.212
C 1.474 0.343 1.371
C 2.268 -0.283 0.224
C 1.471 -1.404 -0.430
C 0.196 -0.830 -0.947
C -0.555 -1.140 -2.005
C -1.741 -0.214 -2.086
C -1.732 0.438 -0.697
N -0.350 0.266 -0.231
H -0.375 1.682 2.792
H -1.763 1.578 1.709
H -0.333 2.523 1.230
H 1.633 -0.200 2.300
H 1.817 1.367 1.533
H 2.486 0.476 -0.528
H 3.222 -0.653 0.598
H 1.242 -2.174 0.310
H 2.022 -1.872 -1.245
H -0.314 -1.901 -2.728
H -2.679 -0.730 -2.278
H -1.605 0.530 -2.875
H -2.393 -0.104 -0.012
H -2.008 1.489 -0.709

Saddle point (Å), 17.3 kcal/mol above the start
C -0.606 1.804 1.634
C 0.173 0.801 0.851
Br 0.114 -1.971 3.060
C 1.366 0.281 1.318
C 2.203 -0.574 0.398
C 1.306 -1.490 -0.436
C 0.164 -0.737 -1.029
C -0.541 -0.922 -2.148
C -1.663 0.080 -2.243
C -1.688 0.696 -0.833
N -0.385 0.325 -0.274
H -0.072 2.056 2.545
H -1.582 1.399 1.905
H -0.766 2.714 1.056
H 0.713 -0.729 2.195
H 1.863 0.845 2.096
H 2.805 0.060 -0.260
H 2.893 -1.182 0.982
H 0.894 -2.258 0.223
H 1.865 -1.989 -1.226
H -0.325 -1.673 -2.891
H -2.619 -0.378 -2.489
H -1.456 0.835 -3.004
H -2.482 0.255 -0.225
H -1.811 1.776 -0.839

Product (Å), 15.6 kcal/mol from the start
C -0.610 1.753 1.671
C 0.218 0.814 0.856
Br -0.200 -2.034 3.175
C 1.442 0.382 1.238
C 2.251 -0.503 0.332
C 1.332 -1.451 -0.446
C 0.189 -0.708 -1.052
C -0.532 -0.932 -2.157
C -1.621 0.108 -2.271
C -1.651 0.708 -0.855
N -0.323 0.388 -0.335
H -0.084 2.004 2.589
H -1.569 1.304 1.932
H -0.811 2.676 1.126
H 0.392 -0.963 2.395
H 1.877 0.784 2.141
H 2.822 0.108 -0.374
H 2.973 -1.083 0.905
H 0.925 -2.187 0.251
H 1.873 -1.992 -1.219
H -0.331 -1.704 -2.881
H -2.589 -0.306 -2.546
H -1.362 0.867 -3.014
H -2.420 0.217 -0.249
H -1.830 1.779 -0.848

Bond lengths, start to saddle to product (Å; atoms in order): C2-Br3 2.16, 3.55, 3.70; C4-H15 1.09, 1.49, 2.06; Br3-H15 2.74, 1.63, 1.45


C/C=C/N=C\CNCC → CC/C=N/C=C/NCC ([1,5] hydrogen shift)

Start (Å)
C -2.684 1.144 3.440
C -2.530 0.139 2.349
C -1.395 -0.066 1.672
N -1.349 -1.035 0.662
C -0.280 -1.170 -0.025
C 1.008 -0.388 0.081
N 1.846 -0.673 -1.072
C 1.404 0.038 -2.266
C 2.318 -0.258 -3.436
H -2.989 0.666 4.371
H -1.752 1.679 3.618
H -3.455 1.875 3.191
H -3.386 -0.467 2.080
H -0.507 0.512 1.918
H -0.272 -1.953 -0.781
H 1.536 -0.701 0.985
H 0.788 0.683 0.186
H 2.803 -0.416 -0.869
H 1.348 1.122 -2.092
H 0.389 -0.293 -2.494
H 3.340 0.056 -3.217
H 1.990 0.276 -4.326
H 2.330 -1.324 -3.650

Saddle point (Å), 60.6 kcal/mol above the start
C -1.222 1.600 2.809
C -1.506 0.478 1.846
C -1.166 -0.853 2.130
N -1.410 -1.709 1.086
C -0.413 -1.644 0.228
C 0.551 -0.584 0.222
N 1.372 -0.421 -0.914
C 0.693 -0.231 -2.192
C 1.708 -0.074 -3.306
H -2.053 1.738 3.500
H -0.327 1.393 3.395
H -1.071 2.538 2.279
H -2.387 0.593 1.215
H -0.265 -1.019 2.730
H -0.482 -2.280 -0.647
H 1.038 -0.310 1.153
H -0.577 0.458 0.863
H 2.030 0.328 -0.765
H 0.025 0.640 -2.153
H 0.067 -1.099 -2.388
H 2.366 0.775 -3.115
H 1.208 0.100 -4.257
H 2.322 -0.968 -3.391

Product (Å), -5.4 kcal/mol from the start
C -2.247 1.073 3.615
C -1.936 1.803 2.311
C -1.068 0.979 1.418
N -1.422 0.649 0.240
C -0.506 -0.061 -0.559
C 0.793 0.270 -0.656
N 1.756 -0.405 -1.390
C 1.338 -1.474 -2.272
C 2.531 -2.041 -3.014
H -2.815 0.165 3.421
H -1.329 0.791 4.131
H -2.830 1.701 4.286
H -2.847 2.053 1.770
H -0.109 0.641 1.830
H -0.943 -0.846 -1.159
H 1.164 1.133 -0.115
H -1.417 2.738 2.537
H 2.445 0.204 -1.803
H 0.576 -1.129 -2.984
H 0.872 -2.248 -1.660
H 3.004 -1.273 -3.629
H 2.223 -2.849 -3.674
H 3.271 -2.424 -2.316

Changing bonds at start, saddle and product (Å; atoms numbered as listed): C6-H17 1.10, 1.66, 4.60; C2-H17 4.00, 1.35, 1.09